Easiest reactions found, calculated (gas phase, no zero-point energy; products apart, ions in contact; ±0.6 kcal/mol)

reaction, barrier, reaction energy (kcal/mol)
BC(C)(F)C(=C)Br>>BC/C(Br)=C(\C)F  3.8  -4.7
BC(C)(F)C(=C)Br>>BCC(F)C(=C)Br  28.3  -3.0
N=C(Cl)C(=C=S)CO>>Cl.N#CC(=C=S)CO  33.3  7.7
N=C(Cl)C(=C=S)CO>>C=O.N=C(Cl)C#CS  49.5  38.3
N=C(Cl)C(=C=S)CO>>N=C(Cl)C1=C(S)OC1  60.7  7.2
N=C(Cl)C(=C=S)CO>>N#CCl.OCC#CS  61.1  39.9
N=C(Cl)C(=C=S)CO>>C=O.N=C(Cl)C=C=S  72.3  20.7
N=C(Cl)C(=C=S)CO>>N=C(Cl)C1COC1=S  77.6  -5.5
C=C(C)/C=N/CSC>>C=NCC(=C)C.C=S  48.1  34.6
C=C(C)/C=N/CSC>>CSCN1C=C(C)C1  54.5  21.2
C=C(C)/C=N/CSC>>C=C(C)/C=N/C.C=S  70.6  26.7
CON1[C@@H](Br)CC[C@@]1(C)F>>Br.CON1C=CCC1(C)F  28.2  20.3
CON1[C@@H](Br)CC[C@@]1(C)F>>CO[N+]1=CCC=C1C.F.[Br-]  41.8  11.0
CON1[C@@H](Br)CC[C@@]1(C)F>>CON1C(C)=CCC1Br.F  46.7  15.4